[1,5] hydrogen shift: 6 computed examples (gas phase, no zero-point energy; closed-shell steps only)

(reaction energy, barrier; kJ/mol)
CN/C=C\N=O>>C/N=C/C=N\O  -30 ± 2  8 ± 2
C=C/C(C)=C(/F)C=C(O)O>>C=CC(C)/C(F)=C\C(=O)O  -62 ± 3  99 ± 3
CO/C(C)=C(C)/C=C\O>>COC(C)/C(C)=C\C=O  -20 ± 2  112 ± 2
C=C=C(C=O)CCF>>C#C/C(=C\O)CCF  33 ± 2  192 ± 2
CC#CC(=O)C1CO1>>C=C=C=C(O)C1CO1  71 ± 1  258 ± 1
NC/C=C/OB(N)S>>N=[B-](S)/[O+]=C/CCN  219 ± 2  284 ± 2